Lowest calculated barriers found (gas phase, electronic energies; reactants and products apart; from a machine-learned potential)

reactant: CCC([SiH3])S.N/C(Cl)=N\S
product: CC[C@H]([SiH3])S[C@@](N)(Cl)NS
barrier: 140 ± 3 kJ/mol
reaction energy: -53 ± 3 kJ/mol

reactant: CCC([SiH3])S.N/C(Cl)=N\S
product: CC[C@H](S)[SiH2]N(S)[C@@H](N)Cl
barrier: 164 ± 3 kJ/mol
reaction energy: -135 ± 3 kJ/mol

reactant: FC1N[SiH2]CC1=S
product: N=CC(=S)C[SiH2]F
barrier: 131 ± 2 kJ/mol
reaction energy: -70 ± 2 kJ/mol

reactant: FC1N[SiH2]CC1=S
product: C=C1S[SiH2]NC1F
barrier: 178 ± 2 kJ/mol
reaction energy: -56 ± 2 kJ/mol

reactant: FC1N[SiH2]CC1=S
product: F.S=C1C=N[SiH2]C1
barrier: 195 ± 2 kJ/mol
reaction energy: 68 ± 2 kJ/mol

reactant: C=NC#N.N=c1[c-][nH+]c(Br)no1
product: N#C[N-]CNC1=C=[NH+]C(Br)=NO1
barrier: 53 ± 4 kJ/mol
reaction energy: 50 ± 9 kJ/mol

reactant: O=C=C(/N=N/N=O)C1CO1
product: O=N/N=N/C1=CCOC1=O
barrier: 115 ± 3 kJ/mol
reaction energy: -167 ± 3 kJ/mol

reactant: O=C=C(/N=N/N=O)C1CO1
product: O=C/C=C(C=O)/N=N/N=O
barrier: 177 ± 3 kJ/mol
reaction energy: -72 ± 3 kJ/mol

reactant: O=C=C(/N=N/N=O)C1CO1
product: CC(=O)C(=C=O)/N=N/N=O
barrier: 263 ± 9 kJ/mol
reaction energy: -129 ± 3 kJ/mol

reactant: CC(O)(C#CC=O)CN
product: C=N.CC(O)=C=CC=O
barrier: 226 ± 3 kJ/mol
reaction energy: 83 ± 3 kJ/mol

reactant: CC(O)(C#CC=O)CN
product: CC(=C=C=C=O)CN.O
barrier: 269 ± 3 kJ/mol
reaction energy: 76 ± 3 kJ/mol

reactant: CC(O)(C#CC=O)CN
product: CC1(O)CN/C1=C/C=O
barrier: 288 ± 3 kJ/mol
reaction energy: -85 ± 3 kJ/mol

reactant: CC(O)(C#CC=O)CN
product: C=C(C#CC=O)CN.O
barrier: 304 ± 3 kJ/mol
reaction energy: 65 ± 3 kJ/mol

reactant: CC(O)(C#CC=O)CN
product: C#CC=O.CC(=O)CN
barrier: 311 ± 3 kJ/mol
reaction energy: 69 ± 3 kJ/mol

reactant: CC(O)(C#CC=O)CN
product: CC1(CN)O/C1=C/C=O
barrier: 342 ± 3 kJ/mol
reaction energy: -10 ± 3 kJ/mol

reactant: CC(O)(C#CC=O)CN
product: CC(=O)C#CC=O.CN
barrier: 412 ± 3 kJ/mol
reaction energy: 80 ± 3 kJ/mol

reactant: C/C=N/C1(C)C=C1C
product: CC#N.CC1=C(C)C1
barrier: 184 ± 2 kJ/mol
reaction energy: 1 ± 2 kJ/mol

reactant: C/C=N/C1(C)C=C1C
product: CC#N.CC1=CC1C
barrier: 198 ± 2 kJ/mol
reaction energy: 14 ± 2 kJ/mol

reactant: C/C=N/C1(C)C=C1C
product: C=CNC1(C)C=C1C
barrier: 281 ± 2 kJ/mol
reaction energy: 25 ± 2 kJ/mol

reactant: C/C=N/C1(C)C=C1C
product: C=C1C=C1C.CC=N
barrier: 319 ± 2 kJ/mol
reaction energy: 111 ± 2 kJ/mol

reactant: C/C(P)=C/NN.CC(N)=C=C=S
product: C=C(P)C(NN)C(S)=C=C(C)N
barrier: 135 ± 4 kJ/mol
reaction energy: -27 ± 4 kJ/mol

reactant: C=C(N)BOC.OCn1[nH]occo1
product: C=C(N)[BH-](OC)O/C=C\O[N+](=N)CO
barrier: 35 ± 4 kJ/mol
reaction energy: -124 ± 4 kJ/mol